Partners for O=C1C=C(C(F)(F)F)C(=O)O1: lowest calculated barriers found (electronic energies, gas phase; relative to separate molecules; ±4 kJ/mol)

| partner | products | barrier (kJ/mol) | reaction energy (kJ/mol) |
|---|---|---|---|
| borane | BOC1OC(=O)C=C1C(F)(F)F | 12 | -201 |
| hydroxylamine | O=C1OC([O-])=C(C(F)(F)F)C1[NH2+]O | 39 | +24 |
| methylamine | CNC(=O)/C=C(\C(=O)O)C(F)(F)F | 63 | -76 |
| ammonia | NC(=O)/C(=C\C(=O)O)C(F)(F)F | 98 | -57 |
| methyl vinyl ether | CO[C@@H]1C[C@@H]2C(=O)OC(=O)[C@@]21C(F)(F)F | 107 | -102 |
| boron trifluoride | O=C(F)/C=C(\C(=O)OB(F)F)C(F)(F)F | 130 | +40 |
| ethanol | CCOC1(O)C=C(C(F)(F)F)C(=O)O1 | 140 | -38 |
| imidazole | O=C=C[C@@](C(=O)O)([C@@H]1C=NC=N1)C(F)(F)F | 150 | +75 |
| phosphaethene | O=C1OC2=C(C(F)(F)F)C1PCO2 | 156 | +127 |
| water | O=C(O)/C=C(\C(=O)O)C(F)(F)F | 157 | -43 |